Easiest reactions found, calculated (electronic energies, gas phase; products apart; machine-learned potential, ±4 kJ/mol)

reaction, barrier, reaction energy (kJ/mol)
O=C(CCC(=O)C1CO1)c1cccs1 >> O[C@@]1([C@H]2CO2)CC=C(c2cccs2)O1  193  +28
O=C(CCC(=O)C1CO1)c1cccs1 >> OC1(c2cccs2)CC/C(=C2/CO2)O1  244  +93
O=C(CCC(=O)C1CO1)c1cccs1 >> O=C1CC/C(=C2/CO2)O[C@@H]2C=CS[C@@H]12  303  +168
CCC(CC)C(C)(F)[SiH2]C >> CCC(CC)[C@@H](C)[Si@@H](C)F  151  -228
CCC(CC)C(C)(F)[SiH2]C >> C/C=C/C(C)(F)[SiH2]C.CC  479  +74